Easiest reactions found, calculated (gas phase, electronic energies; reactants and products apart)

CC(C)(P)C(=O)O
- CC1(C)PC1(O)O: activation energy 52 ± 1 kcal/mol; ΔE = 28 ± 1 kcal/mol
- CC(C)=C(O)OP: activation energy 64 ± 1 kcal/mol; ΔE = 24 ± 1 kcal/mol
- CC(C)P.O=C=O: activation energy 76 ± 1 kcal/mol; ΔE = -4 ± 1 kcal/mol
- CC1(C)POC1O: activation energy 87 ± 1 kcal/mol; ΔE = 16 ± 1 kcal/mol
- CC1(P)CC1(O)O: activation energy 90 ± 1 kcal/mol; ΔE = 37 ± 1 kcal/mol
- CC(C)(C=O)PO: activation energy 95 ± 1 kcal/mol; ΔE = 2 ± 1 kcal/mol
CC1=CCC(CN)C=C1
- CC1=CC=C(CN)CC1: activation energy 46 ± 1 kcal/mol; ΔE = -2 ± 1 kcal/mol
- CC1=CC[C@H]2CN[C@@H]1C2: activation energy 55 ± 1 kcal/mol; ΔE = -7 ± 1 kcal/mol
- CC1=C[C@H]2[C@@H](N)[C@H]2CC1: activation energy 59 ± 2 kcal/mol; ΔE = 9 ± 1 kcal/mol
- C=C/C(C)=C\C=C/CN: activation energy 71 ± 2 kcal/mol; ΔE = 18 ± 1 kcal/mol
- C[C@H]1[C@@H]2C=C(CN)C[C@H]12: activation energy 79 ± 1 kcal/mol; ΔE = 11 ± 1 kcal/mol
N=C=NOC1=NOCC1=O
- N=C=NN1OCC(=O)C1=O: activation energy 18 ± 2 kcal/mol; ΔE = -23 ± 1 kcal/mol
- N=C=NO/C(N=O)=C1/CO1: activation energy 70 ± 1 kcal/mol; ΔE = 56 ± 1 kcal/mol
CC=C=C=C(CC)C(C)Br
- C/C=C\C#CC(C)Br.C=C: activation energy 53 ± 1 kcal/mol; ΔE = 21 ± 1 kcal/mol
- C=CC#C[C@H](CC)[C@H](C)Br: activation energy 66 ± 1 kcal/mol; ΔE = -5 ± 1 kcal/mol
- CCC#C/C(CC)=C(\C)Br: activation energy 67 ± 1 kcal/mol; ΔE = -9 ± 1 kcal/mol
OCOC1=[S+][BH2-]1
- C=O.[O+]#C[BH2-]S: activation energy 27 ± 1 kcal/mol; ΔE = -5 ± 1 kcal/mol
CC(C)=C(N=S)C(C)CN
- CC(CN)C1=NSC1(C)C: activation energy 19 ± 2 kcal/mol; ΔE = -19 ± 2 kcal/mol
- C=C(C)/C(=[NH+]/[S-])C(C)CN: activation energy 29 ± 2 kcal/mol; ΔE = -11 ± 2 kcal/mol
O=C1CSC(O)(F)CO1
- F.O=C1CSC(=O)CO1: activation energy 36 ± 1 kcal/mol; ΔE = 1 ± 1 kcal/mol
- O=C(F)COC(=O)CS: activation energy 45 ± 1 kcal/mol; ΔE = -7 ± 1 kcal/mol
- O=C(F)COC1(O)CS1: activation energy 45 ± 1 kcal/mol; ΔE = 16 ± 1 kcal/mol
- O=C1CSC(F)(CO)O1: activation energy 57 ± 1 kcal/mol; ΔE = -3 ± 1 kcal/mol
- F.O=C1CSC(O)=CO1: activation energy 62 ± 1 kcal/mol; ΔE = 16 ± 1 kcal/mol
- OC1=CSC(O)(F)CO1: activation energy 67 ± 1 kcal/mol; ΔE = 16 ± 1 kcal/mol
- O=C(CS)O/C=C(/O)F: activation energy 74 ± 1 kcal/mol; ΔE = 20 ± 1 kcal/mol
- O=CCSC(O)(F)C=O: activation energy 77 ± 1 kcal/mol; ΔE = 20 ± 1 kcal/mol
F/C=C1/NO1.NC(=O)C1CS1
- N=C1O[C@](N)([C@@H]2CS2)O[C@H]1F: activation energy 8 ± 2 kcal/mol; ΔE = -85 ± 1 kcal/mol
- N=C(ONC(=O)CF)C1CS1: activation energy 10 ± 1 kcal/mol; ΔE = -47 ± 1 kcal/mol